Retro-[2+1] cycloaddition, calculated barrier and reaction energy (gas phase, electronic energies; products apart)

(barrier, reaction energy; kcal/mol)
N=C1OC1(F)N=S → FC#[N+][S-].N=C=O: 11.3 ± 2.1, -9.7 ± 2.1
C=C(C)[Si]1(OC)CC1 → C=C.C=C(C)/[Si-]=[O+]\C: 52.0 ± 2.1, 35.5 ± 0.6
CN1C(=O)C1(F)Br → C/N=C(/F)Br.[C-]#[O+]: 29.4 ± 0.5, -20.8 ± 0.5
N=C1OC1(F)N=S → O=C(F)N=S.[C-]#[NH+]: 20.1 ± 2.1, -10.8 ± 2.1
O=C1OC1(S)Cl → O=C(S)Cl.[C-]#[O+]: 17.5 ± 0.4, -30.9 ± 0.4